Calculated relative energies of isomers, eV (gas phase, no zero-point energy; best shapes found; ±0.02 eV)

C[C@@H](O)[C@@]1(C)NP1 < CC(=P)C(C)ON < C[C@H]1ON[C@@]1(C)P
0.00, 1.83, 2.10